Computed reactions, easiest found (gas phase, electronic energies; relative to separate molecules; products in contact; from a machine-learned potential)

C#C/N=C/SC.Oc1ncco1

| product | reaction energy (kcal/mol) | barrier (kcal/mol) |
|---|---|---|
| CS[C@H]1N=C=C[C@@H]2N=C(O)O[C@@H]21 | -11.0 ± 0.8 | 30.8 ± 0.8 |
| C#C/N=C/SCC1(O)N=CCO1 | -6.9 ± 0.8 | 60.0 ± 0.8 |
| CSCN=C=COc1ncco1 | -8.4 ± 0.8 | 73.6 ± 0.9 |

CC1C(S)=C1Cl.N=CC(=O)ON

| product | reaction energy (kcal/mol) | barrier (kcal/mol) |
|---|---|---|
| C[C@H]1C(=[SH+])[C@]1(Cl)N/C=C(\[O-])ON | 3.7 ± 2.2 | 18.8 ± 0.9 |
| C[C@H]1C(Cl)=C1S[C@@](O)(C=N)ON | -1.8 ± 0.8 | 33.5 ± 0.8 |
| C[C@H]1C(=S)[C@]1(Cl)O[C@@H](C=N)ON | -3.8 ± 0.8 | 50.6 ± 0.9 |
| CC1=C(Cl)C1=[SH+].N.N=CC(=O)[O-] | -28.6 ± 0.8 | 58.2 ± 2.2 |